Lowest calculated barriers found (gas phase, no zero-point energy; relative to separate molecules; products apart, ions in contact; closed-shell steps only)

CC(=O)S(C)=O.c1ccoc1
1. C=C(OC1CC=CO1)S(C)=O; Ea = 1.93 ± 0.03 eV, energy change 0.35 ± 0.03 eV
2. CSC(C)=O.O=C/C=C\C=O; Ea = 2.65 ± 0.04 eV, energy change -0.61 ± 0.04 eV

CC(=O)CC#N
1. C/C(O)=C\C#N; Ea = 2.64 ± 0.02 eV, energy change 0.19 ± 0.02 eV
2. C/C(O)=C/C#N; Ea = 2.79 ± 0.02 eV, energy change 0.09 ± 0.02 eV
3. C=C=NC(C)=O; Ea = 2.88 ± 0.02 eV, energy change 0.98 ± 0.02 eV
4. C=C(O)CC#N; Ea = 3.06 ± 0.02 eV, energy change 0.44 ± 0.02 eV
5. C=C=N.C=C=O; Ea = 3.27 ± 0.02 eV, energy change 2.25 ± 0.02 eV
6. CC(=O)C1C=N1; Ea = 3.54 ± 0.09 eV, energy change 1.76 ± 0.02 eV
7. CC(=O)C=C=N; Ea = 3.63 ± 0.02 eV, energy change 0.84 ± 0.02 eV
8. C.N#CC=C=O; Ea = 3.84 ± 0.02 eV, energy change 1.09 ± 0.02 eV
9. C=C=O.CC#N; Ea = 3.85 ± 0.02 eV, energy change 1.04 ± 0.02 eV

C1=CCC=C1.COC(=O)C(C)=O
1. COC(=O)[C@@]1(C)O[C@@H]2C=C[C@H]1C2; Ea = 0.81 ± 0.02 eV, energy change -0.44 ± 0.02 eV
2. C=C(OC1CC=CC1)C(=O)OC; Ea = 1.72 ± 0.02 eV, energy change -0.09 ± 0.02 eV
3. COC(=O)C(=O)CC1C=CCC1; Ea = 2.16 ± 0.02 eV, energy change -0.80 ± 0.02 eV
4. CC(=O)C(=O)OCC1C=CCC1; Ea = 2.26 ± 0.02 eV, energy change -0.92 ± 0.02 eV
5. COC(=O)[C@@](C)(O)[C@H]1C=C=CC1; Ea = 3.64 ± 0.02 eV, energy change 2.06 ± 0.09 eV
6. CO[C@@](O)(C(C)=O)[C@@H]1C=C=CC1; Ea = 4.13 ± 0.02 eV, energy change 2.63 ± 0.09 eV

C=CN(C)C.CC(=O)P(C)C
1. C=C([O-])P(C)C.CC=[N+](C)C; Ea = 2.01 ± 0.03 eV, energy change 1.06 ± 0.03 eV
2. CN(C)/C=C\C(C)(O)P(C)C; Ea = 2.25 ± 0.03 eV, energy change -0.46 ± 0.03 eV
3. C=C(OCCN(C)C)P(C)C; Ea = 2.26 ± 0.03 eV, energy change 0.03 ± 0.03 eV